Computed reactions and barriers (gas phase, electronic energies; reactants and products apart; closed-shell steps only; machine-learned potential)

C[C:1]1(NO)[NH:2][C:3](=O)[O:4]1>>C[C:1](NO)=[NH:2].O=[C:3]=[O:4]
broken C1–O4, N2–C3
barrier 0.78 ± 0.03 eV, ΔE = -0.61 ± 0.02 eV

C[C:1]1(NO)[NH:2][C:3](=O)[O:4]1>>C[C:1](NO)=[O:4].O=[C:3]=[NH:2]
broken C1–N2, C3–O4
barrier 1.23 ± 0.02 eV, ΔE = -0.14 ± 0.02 eV


CC(Br)[C:1]#C[NH2:2].N[O:3][CH:4](CF)[OH:5]>>CC(Br)[CH:1]=C=[NH:2].FC[CH:4]=[O:5].N[OH:3]
broken N2–H6, O3–C4, O5–H7; formed C1–H7, H6–O3
barrier 1.47 ± 0.04 eV, ΔE = 0.18 ± 0.04 eV

CC(Br)[C:1]#[C:2]N.NOC(CF)[OH:3]>>C[C@H](Br)/[CH:1]=[C:2](\N)[O:3][C@@H](CF)ON
broken O3–H4; formed C1–H4, C2–O3
barrier 1.84 ± 0.04 eV, ΔE = -1.59 ± 0.04 eV

CC(Br)[C:1]#[C:2]N.NOC(CF)[OH:3]>>C[C@@H](Br)/[C:1](=[CH:2]\N)[O:3][C@H](CF)ON
broken O3–H4; formed C1–O3, C2–H4
barrier 2.01 ± 0.04 eV, ΔE = -1.29 ± 0.04 eV

CC(Br)[C:1]#CN.NOC(O)[CH2:2]F>>C[C@H](Br)[C@@H:1]([C]N)[C@@H:2](F)[C@H](O)ON
broken C2–H3; formed C1–C2, C1–H3
barrier 2.46 ± 0.09 eV, ΔE = -0.35 ± 0.04 eV


CN1C[CH:2]([CH3:1])[NH:3]C=C1Cl>>CN(C[CH:2]=[CH2:1])/C(Cl)=C\[NH2:3]
broken C1–H4, C2–N3; formed N3–H4
barrier 3.17 ± 0.03 eV, ΔE = 0.64 ± 0.03 eV


CN/[CH:2]=C/C=[CH2:1].C[C@@H]1[C@@H](Cl)[C@@H:3]1Br>>CN[C@@H:2](/C=C\[CH3:1])[C@@:3]1(Br)[C@H](C)[C@H]1Cl
broken C3–H4; formed C1–H4, C2–C3
barrier 1.96 ± 0.04 eV, ΔE = -0.76 ± 0.04 eV

CN/[CH:2]=C/C=[CH2:1].C[C@@H]1[C@@H](Cl)[C@@H:3]1Br>>CN[C@H:2](/C=C\[CH3:1])[C@@:3]1(Br)[C@H](C)[C@H]1Cl
broken C3–H4; formed C1–H4, C2–C3
barrier 2.01 ± 0.04 eV, ΔE = -0.76 ± 0.04 eV

CN/[CH:2]=C/C=[CH2:1].C[C@@H:3]1[C@@H](Cl)[C@@H]1Br>>CN[CH2:2]/C=C\[CH2:1][C@@:3]1(C)[C@@H](Cl)[C@@H]1Br
broken C3–H4; formed C1–C3, C2–H4
barrier 2.60 ± 0.04 eV, ΔE = -0.62 ± 0.04 eV


CN[C:2](C)(C#[CH:1])[S:3][CH3:4]>>CN[C:2](C)=C=[CH2:1].[S:3]=[CH2:4]
broken C2–S3, C4–H5; formed C1–H5
barrier 1.65 ± 0.02 eV, ΔE = 0.94 ± 0.02 eV

C#C[C:1](C)([NH:2]C)[S:3]C>>C#C/[C:1](C)=[N:2]\C.C[SH:3]
broken C1–S3, N2–H4; formed S3–H4
barrier 1.93 ± 0.09 eV, ΔE = 0.56 ± 0.03 eV

CSC(C)([C:2]#[CH:1])[NH:3]C>>CSC1(C)[C:2](=[CH2:1])[N:3]1C
broken N3–H4; formed C1–H4, C2–N3
barrier 3.91 ± 0.02 eV, ΔE = 0.16 ± 0.02 eV


N[CH:1]1C(Cl)=N[CH2:2]1>>N/[CH:1]=C(\Cl)N=[CH2:2]
broken C1–C2
barrier 1.21 ± 0.02 eV, ΔE = -0.43 ± 0.02 eV

N[CH:1]1C(Cl)=N[CH2:2]1>>N/[CH:1]=C(/Cl)N=[CH2:2]
broken C1–C2
barrier 1.89 ± 0.02 eV, ΔE = -0.38 ± 0.02 eV

N[CH:1]1[CH2:2][N:3]=[C:4]1Cl>>Cl[C:4]#[N:3].N[CH:1]=[CH2:2]
broken C1–C4, C2–N3
barrier 2.50 ± 0.09 eV, ΔE = 0.37 ± 0.02 eV

Cl[C:3]1=[N:2]CC1[NH2:1]>>Cl[C@@:3]12[C@@H](C[NH:2]1)[NH:1]2
broken N1–H4; formed N1–C3, N2–H4
barrier 3.72 ± 0.02 eV, ΔE = 1.00 ± 0.02 eV


N[N:1]1C[C:2]1(S)N=S>>[NH2+]=[N:1]C/[C:2](S)=N/[S-]
broken N1–C2
barrier 0.02 ± 0.09 eV, ΔE = -0.31 ± 0.09 eV


C/C([NH2:1])=[CH:2]\Cl.NC/[CH:3]=[CH:4]/[SiH3]>>CC(=[NH:1])[C@H:2](Cl)[C@@H:4]([SiH3])[CH2:3]CN
broken N1–H5; formed C2–C4, H5–C3
barrier 1.28 ± 0.03 eV, ΔE = -1.16 ± 0.03 eV

N/C([CH3:1])=[CH:2]/Cl.NC/[CH:3]=[CH:4]/[SiH3]>>NC[C@@H:3]([C@H:2](Cl)C(N)=[CH2:1])[CH2:4][SiH3]
broken C1–H5; formed C2–C3, H5–C4
barrier 1.34 ± 0.03 eV, ΔE = -1.11 ± 0.03 eV

C/C([NH2:1])=[CH:2]\Cl.NC/[CH:3]=[CH:4]/[SiH3]>>CC(=[NH:1])[C@@H:2](Cl)[C@@H:4]([SiH3])[CH2:3]CN
broken N1–H5; formed C2–C4, H5–C3
barrier 1.54 ± 0.03 eV, ΔE = -1.11 ± 0.03 eV

C/[C:1](N)=[CH:2]\Cl.N[CH2:3]/C=[CH:4]/[SiH3]>>C[C@@:1](N)([CH2:2]Cl)[C@H:4]([SiH3])/C=[CH:3]\N
broken C3–H5; formed C1–C4, C2–H5
barrier 1.56 ± 0.03 eV, ΔE = -1.11 ± 0.03 eV

C/C([NH2:1])=[CH:2]\Cl.NC/C=C/[SiH3:3]>>CC(=[NH:1])[CH2:2]Cl.NC/C=C/[SiH3:3]
broken N1–H4, Si3–H5; formed C2–H5, H4–Si3
barrier 1.87 ± 0.03 eV, ΔE = -0.16 ± 0.03 eV